Computed activation energies (gas phase, electronic energies; machine-learned potential, ±0.4 kcal/mol)

{"reactant": "BCC(N)=O", "reactions_kcal_mol": [{"product": "B/C=C(/N)O", "barrier": 42.4, "type": "[1,3] hydrogen shift"}, {"product": "BCC(=N)O", "barrier": 45.2, "type": "[1,3] hydrogen shift"}, {"product": "BC.N=C=O", "barrier": 77.8, "type": "loss of isocyanic acid"}]}